Computed reactions, easiest found (gas phase, electronic energies; reactants and products apart; closed-shell steps only; machine-learned potential)

From C/C=C(\C)SCCS

| product | barrier (kcal/mol) | reaction energy (kcal/mol) |
|---|---|---|
| C=CS.CCC(C)=S | 46.8 ± 0.6 | 20.1 ± 0.6 |
| C[C@@H]1SCCS[C@H]1C | 58.0 ± 2.1 | -18.7 ± 0.6 |
| C=CS/C(C)=C/C.S | 78.2 ± 0.6 | 21.6 ± 0.6 |
| C/C=C(\C)SC.C=S | 83.5 ± 0.6 | 28.5 ± 0.6 |
| C=C=CC.SCCS | 88.4 ± 0.6 | 37.3 ± 0.6 |
| CC[C@@]1(C)SC[C@@H]1S | 93.2 ± 0.6 | -4.8 ± 0.6 |


From FC1CN=C2CCNOC2=N1

| product | barrier (kcal/mol) | reaction energy (kcal/mol) |
|---|---|---|
| C=NC1=C(/N=C\F)ONCC1 | 48.6 ± 0.8 | 25.0 ± 0.8 |
| FC1C=NC2=C(N1)ONCC2 | 51.8 ± 0.8 | -1.1 ± 0.8 |
| FC1=N[C@@]23ONCC[C@@H]2N3C1 | 66.3 ± 0.8 | 19.0 ± 0.8 |


From O=C1CC=CCC1=O

| product | barrier (kcal/mol) | reaction energy (kcal/mol) |
|---|---|---|
| O=C1CC=CC1.[C-]#[O+] | 58.0 ± 0.4 | -1.3 ± 0.3 |
| O=C1CC=CC=C1O | 65.2 ± 0.3 | -9.8 ± 0.3 |
| C=C/C=C\C(=O)C=O | 76.6 ± 2.0 | 17.1 ± 0.3 |
| C=CC1CC(=C=O)O1 | 83.4 ± 0.5 | 54.3 ± 0.3 |


From CC(N)COP.N#CC(=S)CN

| product | barrier (kcal/mol) | reaction energy (kcal/mol) |
|---|---|---|
| CC(COP)NC(=N)C(=S)CN | 45.5 ± 0.8 | -19.9 ± 0.8 |
| N=C=C(CN)SCC(N)COP | 69.6 ± 0.8 | 4.6 ± 0.8 |


From C[Si](C)(Cl)CCl

| product | barrier (kcal/mol) | reaction energy (kcal/mol) |
|---|---|---|
| CC[Si](C)(Cl)Cl | 65.6 ± 0.4 | -29.3 ± 0.4 |
| C[Si](C)=CCl.Cl | 81.8 ± 0.4 | 80.3 ± 0.4 |
| C=[Si](C)CCl.Cl | 82.2 ± 0.4 | 82.3 ± 0.4 |
| C.C/[Si](Cl)=C\Cl | 94.0 ± 0.4 | 57.8 ± 0.4 |
| C[SiH](C)C(Cl)Cl | 94.8 ± 0.4 | 44.2 ± 0.4 |
| C=[Si](C)Cl.CCl | 96.7 ± 0.5 | 57.3 ± 0.4 |
| C.C=[Si](Cl)CCl | 97.1 ± 0.4 | 60.3 ± 0.4 |
| C[SiH](CCl)CCl | 102.3 ± 0.4 | 45.3 ± 0.4 |


From CCC(C)(N)/C=C/N

| product | barrier (kcal/mol) | reaction energy (kcal/mol) |
|---|---|---|
| CCC(C)(N)CC=N | 67.0 ± 0.6 | -1.3 ± 0.6 |
| CCC(C)(N)/[C-]=C/[NH3+] | 72.8 ± 0.6 | 68.2 ± 0.6 |
| CC[C@@]1(C)C[C@@H](N)N1 | 76.5 ± 0.6 | 4.3 ± 0.6 |
| C/C=C(C)\C=C\N.N | 76.8 ± 0.6 | 10.4 ± 0.6 |


From C[SiH2]C(=O)C(C)=C=CO

| product | barrier (kcal/mol) | reaction energy (kcal/mol) |
|---|---|---|
| C[SiH2]C1(O)C(C)=C1C=O | 34.2 ± 0.6 | 15.5 ± 0.6 |
| C[SiH2]C(=O)/C(C)=C/C=O | 48.8 ± 0.6 | -20.8 ± 0.6 |
| C/[SiH]=C(\O)C(C)=C=CO | 65.7 ± 0.7 | 26.3 ± 0.6 |


From C=C1C(=O)CC(=S)C1=O

| product | barrier (kcal/mol) | reaction energy (kcal/mol) |
|---|---|---|
| C=C1C(=O)C=C(S)C1=O | 57.3 ± 0.7 | -12.2 ± 0.6 |
| C=C1C(=O)C(=S)C=C1O | 66.8 ± 0.7 | -2.7 ± 0.6 |
| C=C1OC2=C(CC1=O)S2 | 112.3 ± 0.7 | 62.7 ± 0.6 |


From CC1=C2OC[C@@H]1O[C@@H]2F

| product | barrier (kcal/mol) | reaction energy (kcal/mol) |
|---|---|---|
| CC1=CCO[C@@]12O[C@@H]2F | 18.0 ± 2.1 | -64.9 ± 2.1 |
| C[C@@]12C[C@@H]1O[C@H](F)C2=O | 25.0 ± 2.1 | -76.0 ± 2.1 |
| C[C@@H]1C2=[O+][CH-][C@@H]1O[C@@H]2F | 39.2 ± 2.1 | -3.5 ± 2.1 |
| C[C@]12[C@@H]3CO[C@H]1[C@@]2(F)O3 | 67.5 ± 2.1 | -40.3 ± 2.1 |


From C=N/C(O)=C/C(C)N

| product | barrier (kcal/mol) | reaction energy (kcal/mol) |
|---|---|---|
| C=NC(=O)/C=C/C.N | 24.8 ± 0.6 | 6.0 ± 0.6 |
| C[C@@H](N)[C@@H]1CN=C1O | 41.9 ± 0.6 | 1.4 ± 0.6 |
| C.C=NC(=O)/C=C/N | 57.8 ± 0.6 | 4.2 ± 0.6 |
| C/N=C(\O)[C@@H]1C[C@@H]1N | 87.9 ± 0.6 | 1.7 ± 0.6 |


From C#CN1C=NN1.CCC(S)CN

| product | barrier (kcal/mol) | reaction energy (kcal/mol) |
|---|---|---|
| CCC(S)C[NH2+]/C=[C-]/N1C=NN1 | 26.9 ± 0.8 | 13.4 ± 0.8 |


From C=C(F)NO.Cn1cnnc1

| product | barrier (kcal/mol) | reaction energy (kcal/mol) |
|---|---|---|
| CN1C=NNC1C/C(F)=N\O | 21.2 ± 0.8 | -8.2 ± 0.8 |